Computed reactions, easiest found (electronic energies, gas phase; reactants and products apart; closed-shell steps only; from a machine-learned potential)

Reactions of CSC(S)/C=N/PO
* CS.OP/N=C/C=S, barrier 39.4 ± 0.6 kcal/mol; ΔE 19.3 ± 0.6 kcal/mol
* CS/C=C/N=P/O.S, barrier 54.1 ± 0.6 kcal/mol; ΔE 6.1 ± 0.6 kcal/mol
* CS/C(S)=C\NPO, barrier 60.9 ± 0.6 kcal/mol; ΔE -7.0 ± 0.6 kcal/mol


Reactions of CC=C=C(C)P.NC1=N[C]SC1
* CC=C=C(C)PC1N=C(N)CS1, barrier 5.5 ± 0.8 kcal/mol; ΔE -61.6 ± 0.9 kcal/mol


Reactions of BCC(=C=NCP)OC
* BCC(C#N)OC.C=P, barrier 29.1 ± 0.6 kcal/mol; ΔE -8.5 ± 0.6 kcal/mol
* C=[O+][BH2-]CC#CNCP, barrier 57.0 ± 0.6 kcal/mol; ΔE 1.3 ± 0.6 kcal/mol


Reactions of C#CCC(C)(N)C#CCC
* C=C(N)C#CCC.C=C=C, barrier 60.5 ± 0.7 kcal/mol; ΔE 20.4 ± 0.7 kcal/mol
* C#CCC.C#CCC(C)=N, barrier 74.7 ± 0.7 kcal/mol; ΔE 20.1 ± 0.7 kcal/mol
* C#C[C@@H]1/C(=C/CC)[C@@]1(C)N, barrier 81.0 ± 2.1 kcal/mol; ΔE 6.2 ± 0.7 kcal/mol